Substituent effects on [R]C1C(=O)NC1CC=C ([1,3] hydrogen shift), computed (gas phase, electronic energies; closed-shell steps only; lowest routes found; ±0.8 kcal/mol)

R = cyclopropyl: C=CC[C@H]1NC(=O)[C@@H]1C1CC1 → C=CC[C@H]1N=C(O)[C@@H]1C1CC1

barrier, kcal/mol
C=CC[C@H]1NC(=O)[C@@H]1C(F)(F)F → C=CC[C@H]1N=C(O)[C@@H]1C(F)(F)F: 65.0
C=CC[C@H]1NC(=O)[C@@H]1N(C)C → C=CC[C@H]1N=C(O)[C@@H]1N(C)C: 63.6
C=CC[C@H]1NC(=O)[C@@H]1C1CC1 → C=CC[C@H]1N=C(O)[C@@H]1C1CC1: 64.8
C=CC[C@H]1NC(=O)[C@@H]1CF → C=CC[C@H]1N=C(O)[C@@H]1CF: 65.1
C=CCC1CC(=O)N1 → C=CCC1CC(O)=N1: 63.5